Easiest reactions found, calculated (gas phase, electronic energies; reactants and products apart; closed-shell steps only; from a machine-learned potential)

Reactant: C[C@@H](N(C)N)[C@](C)(O)CN
Product: C/C(CN)=C(/C)N(C)N.O
Barrier: 73 ± 1 kcal/mol
Reaction energy: 18 ± 1 kcal/mol

Reactant: C[C@@H](N(C)N)[C@](C)(O)CN
Product: CN[C@H](C)[C@](C)(O)C(N)N
Barrier: 83 ± 2 kcal/mol
Reaction energy: -22 ± 1 kcal/mol

Reactant: C[C@@H](N(C)N)[C@](C)(O)CN
Product: CC(=O)CN.CCN(C)N
Barrier: 88 ± 1 kcal/mol
Reaction energy: 13 ± 1 kcal/mol

Reactant: SSC1=CCC(Br)C1
Product: S=C1C[C@@H](Br)C[C@H]1S
Barrier: 51 ± 2 kcal/mol
Reaction energy: 3 ± 1 kcal/mol

Reactant: SSC1=CCC(Br)C1
Product: Br.SSC1=CC=CC1
Barrier: 53 ± 1 kcal/mol
Reaction energy: 17 ± 1 kcal/mol

Reactant: SSC1=CCC(Br)C1
Product: Br.SSC1=CCC=C1
Barrier: 53 ± 1 kcal/mol
Reaction energy: 18 ± 1 kcal/mol

Reactant: SSC1=CCC(Br)C1
Product: BrC1CCC2(C1)SS2
Barrier: 55 ± 1 kcal/mol
Reaction energy: 0 ± 1 kcal/mol

Reactant: SSC1=CCC(Br)C1
Product: S=S1C2CC(Br)CC21
Barrier: 62 ± 2 kcal/mol
Reaction energy: 14 ± 1 kcal/mol

Reactant: SSC1=CCC(Br)C1
Product: S.S=C1C=CC(Br)C1
Barrier: 63 ± 1 kcal/mol
Reaction energy: 16 ± 1 kcal/mol

Reactant: SSC1=CCC(Br)C1
Product: SSC1=CCCC1Br
Barrier: 66 ± 1 kcal/mol
Reaction energy: -1 ± 1 kcal/mol

Reactant: C=CC1=CCSNS1
Product: C1=C2SNSCC2C1
Barrier: 46 ± 1 kcal/mol
Reaction energy: 10 ± 1 kcal/mol

Reactant: C=CC1=CCSNS1
Product: C=C/C(=C/C=S)SN
Barrier: 58 ± 2 kcal/mol
Reaction energy: 5 ± 1 kcal/mol

Reactant: C=CC1=CCSNS1
Product: C/C=C1\C=CSNS1
Barrier: 73 ± 1 kcal/mol
Reaction energy: -4 ± 1 kcal/mol

Reactant: C[C@@H]1N[C@@H]2C[C@@]1(N)S2
Product: C=CNC(C)C(N)=S
Barrier: 32 ± 1 kcal/mol
Reaction energy: -8 ± 1 kcal/mol

Reactant: C[C@@H]1N[C@@H]2C[C@@]1(N)S2
Product: C[C@@H]1N[C@@H](S)C=C1N
Barrier: 36 ± 1 kcal/mol
Reaction energy: -7 ± 1 kcal/mol

Reactant: CC(=O)C(C)(N)CF
Product: CC(=O)C(C)(F)CN
Barrier: 63 ± 1 kcal/mol
Reaction energy: -3 ± 1 kcal/mol

Reactant: CC(=O)C(C)(N)CF
Product: CC(=O)C(C)([NH3+])[CH-]F
Barrier: 68 ± 1 kcal/mol
Reaction energy: 64 ± 1 kcal/mol

Reactant: CC(=O)C(C)(N)CF
Product: C=C(O)C(C)(N)CF
Barrier: 69 ± 1 kcal/mol
Reaction energy: 9 ± 1 kcal/mol

Reactant: CC(=O)C(C)(N)CF
Product: C=C(CF)C(C)=O.N
Barrier: 71 ± 1 kcal/mol
Reaction energy: 18 ± 1 kcal/mol

Reactant: CC(=O)C(C)(N)CF
Product: C.CC(=N)CF.[C-]#[O+]
Barrier: 81 ± 1 kcal/mol
Reaction energy: 20 ± 1 kcal/mol

Reactant: CC(=O)C(C)(N)CF
Product: C=C(N)CF.CC=O
Barrier: 83 ± 1 kcal/mol
Reaction energy: 26 ± 1 kcal/mol

Reactant: CC(=O)C(C)(N)CF
Product: CC(=N)C(C)=O.CF
Barrier: 108 ± 1 kcal/mol
Reaction energy: 19 ± 1 kcal/mol

Reactant: N[C@@H](F)[C@H](O)COCC=O
Product: F.N=CC(O)COCC=O
Barrier: 33 ± 1 kcal/mol
Reaction energy: 16 ± 1 kcal/mol

Reactant: N[C@@H](F)[C@H](O)COCC=O
Product: F.N/C=C(/O)COCC=O
Barrier: 54 ± 1 kcal/mol
Reaction energy: 20 ± 1 kcal/mol

Reactant: N[C@@H](F)[C@H](O)COCC=O
Product: C=CO.N[C@@H](F)[C@H](O)C=O
Barrier: 61 ± 1 kcal/mol
Reaction energy: 12 ± 1 kcal/mol

Reactant: N[C@@H](F)[C@H](O)COCC=O
Product: NC(F)/C=C\OCC=O.O
Barrier: 79 ± 1 kcal/mol
Reaction energy: 15 ± 1 kcal/mol

Reactant: C#CC/C(C)=C/S
Product: C=C1CC1(C)C=S
Barrier: 41 ± 1 kcal/mol
Reaction energy: 1 ± 1 kcal/mol

Reactant: C#CC/C(C)=C/S
Product: CC1=CC=CC1S
Barrier: 68 ± 1 kcal/mol
Reaction energy: -33 ± 1 kcal/mol

Reactant: C#CC/C(C)=C/S
Product: C/C(=C\S)C1C=C1
Barrier: 72 ± 1 kcal/mol
Reaction energy: 20 ± 1 kcal/mol

Reactant: CB1CS1.CC(P)=C1CC1
Product: CSB(C)PC(C)=C1CC1
Barrier: 22 ± 1 kcal/mol
Reaction energy: -33 ± 1 kcal/mol

Reactant: CB1CS1.CC(P)=C1CC1
Product: CB(C)SC1(C(C)=P)CC1
Barrier: 38 ± 2 kcal/mol
Reaction energy: -41 ± 1 kcal/mol

Reactant: CCN(C)C(F)(S)C#N
Product: CCN(C)C(=S)C#N.F
Barrier: 25 ± 1 kcal/mol
Reaction energy: -10 ± 1 kcal/mol

Reactant: CCN(C)C(F)(S)C#N
Product: CCN(C)C1(F)SC1=N
Barrier: 67 ± 1 kcal/mol
Reaction energy: 13 ± 1 kcal/mol

Reactant: CCN(C)C(F)(S)C#N
Product: C/C=N/C.N=C=C(F)S
Barrier: 68 ± 1 kcal/mol
Reaction energy: 43 ± 1 kcal/mol

Reactant: CCN(C)C(F)(S)C#N
Product: C=NCC.N=C=C(F)S
Barrier: 70 ± 1 kcal/mol
Reaction energy: 47 ± 1 kcal/mol

Reactant: C#CC12CN1C2.C=CC1=CN1
Product: C=CC1=NC1/C=C/C12CN1C2
Barrier: 9 ± 1 kcal/mol
Reaction energy: -76 ± 1 kcal/mol

Reactant: C#CC12CN1C2.C=CC1=CN1
Product: C=CC1=NC1C(=C)C12CN1C2
Barrier: 13 ± 1 kcal/mol
Reaction energy: -75 ± 1 kcal/mol

Reactant: C#CC12CN1C2.C=CC1=CN1
Product: C1=C2NC2C(C23CN2C3)=CC1
Barrier: 23 ± 1 kcal/mol
Reaction energy: -70 ± 1 kcal/mol

Reactant: CC[C@@H](C[C@@H](C)F)[C@@H](N)F
Product: CC[C@H](C=N)C[C@@H](C)F.F
Barrier: 42 ± 1 kcal/mol
Reaction energy: 17 ± 1 kcal/mol

Reactant: CC[C@@H](C[C@@H](C)F)[C@@H](N)F
Product: CC/C(=C\N)CC(C)F.F
Barrier: 48 ± 1 kcal/mol
Reaction energy: 16 ± 1 kcal/mol

Reactant: CC[C@@H](C[C@@H](C)F)[C@@H](N)F
Product: C=CC[C@H](CC)[C@@H](N)F.F
Barrier: 59 ± 1 kcal/mol
Reaction energy: 17 ± 1 kcal/mol

Reactant: CC[C@@H](C[C@@H](C)F)[C@@H](N)F
Product: CCCCC(C)F.N=CF
Barrier: 106 ± 1 kcal/mol
Reaction energy: 20 ± 1 kcal/mol

Reactant: C=NOSCO
Product: C=NS(=O)CO
Barrier: 22 ± 2 kcal/mol
Reaction energy: -29 ± 1 kcal/mol

Reactant: C=NOSCO
Product: C#[N+][O-].OCS
Barrier: 40 ± 2 kcal/mol
Reaction energy: 14 ± 1 kcal/mol

Reactant: C=NOSCO
Product: CN=O.OC=S
Barrier: 44 ± 1 kcal/mol
Reaction energy: 5 ± 1 kcal/mol

Reactant: C=NOSCO
Product: C=NO.OC=S
Barrier: 54 ± 1 kcal/mol
Reaction energy: -8 ± 1 kcal/mol

Reactant: C=NOSCO
Product: C1NOSCO1
Barrier: 62 ± 1 kcal/mol
Reaction energy: -2 ± 1 kcal/mol